[R]CC(=O)O with silane (addition): computed barriers for 19 substituents R (gas phase, no zero-point energy; relative to separate molecules; lowest routes found; machine-learned potential)

R = amino: NCC(=O)O.[SiH4] → NCC(O)O[SiH3]

| R | barrier (kJ/mol) | reaction energy (kJ/mol) |
|---|---|---|
| methoxy | 152 ± 2 | -115 ± 2 |
| 2-thienyl | 155 ± 3 | -108 ± 3 |
| chloro | 158 ± 2 | -115 ± 2 |
| fluoro | 160 ± 2 | -113 ± 2 |
| bromo | 160 ± 2 | -122 ± 2 |
| formyl | 160 ± 2 | -117 ± 2 |
| allyl | 165 ± 2 | -99 ± 2 |
| 4-pyridyl | 167 ± 3 | -106 ± 3 |
| nitro | 168 ± 2 | -119 ± 2 |
| H | 169 ± 2 | -100 ± 1 |
| cyanomethyl | 170 ± 2 | -104 ± 2 |
| ethyl | 170 ± 2 | -99 ± 2 |
| amino | 171 ± 2 | -97 ± 2 |
| silyl | 172 ± 2 | -97 ± 2 |
| isopropyl | 172 ± 2 | -97 ± 2 |
| cyclobutyl | 176 ± 3 | -93 ± 3 |
| acetyl | 177 ± 2 | -112 ± 2 |
| difluoromethyl | 186 ± 2 | -102 ± 2 |
| dihydroxyboryl | 193 ± 2 | -84 ± 2 |